Easiest computed reactions found for C#CCC1=CCC1, by partner (gas phase, electronic energies; relative to separate molecules; machine-learned potential)

- ethanol → C=C(CC1=CCC1)OCC (barrier 47.3 ± 0.4 kcal/mol, reaction energy -31.2 ± 0.4 kcal/mol)
- formic acid → C#CCC1(OC=O)CCC1 (barrier 32.5 ± 0.4 kcal/mol, reaction energy -20.9 ± 0.4 kcal/mol)
- formaldehyde oxide → C#CC[C@]12CC[C@H]1OOC2 (barrier 0.1 ± 0.5 kcal/mol, reaction energy -72.9 ± 0.4 kcal/mol)
- ozone → C#CC[C@]12CC[C@H]1OOO2 (barrier 1.6 ± 0.9 kcal/mol, reaction energy -67.0 ± 1.1 kcal/mol)
- hydrogen bromide → C#CCC1(Br)CCC1 (barrier 28.0 ± 0.6 kcal/mol, reaction energy -25.3 ± 0.6 kcal/mol)
- phenol → C#CCC1(C2C=CC=CC2=O)CCC1 (barrier 32.6 ± 0.6 kcal/mol, reaction energy -8.4 ± 0.6 kcal/mol)
- vinyl alcohol → C=C(CC=O)CC1=CCC1 (barrier 27.2 ± 0.4 kcal/mol, reaction energy -45.4 ± 0.4 kcal/mol)
- hydrogen cyanide → N=CC=C=CC1=CCC1 (barrier 32.2 ± 0.7 kcal/mol, reaction energy -16.8 ± 0.6 kcal/mol)
- nitrone → C#CC[C@]12CC[C@H]1CN(C)O2 (barrier 11.9 ± 0.8 kcal/mol, reaction energy -40.5 ± 0.8 kcal/mol)
- hydrogen fluoride → C#CCC1(F)CCC1 (barrier 43.3 ± 0.6 kcal/mol, reaction energy -20.3 ± 0.6 kcal/mol)
- imidazole → C(=CC1=CCC1)=CC1NC=CN1 (barrier 36.8 ± 0.9 kcal/mol, reaction energy 5.9 ± 0.8 kcal/mol)
- cyclopentadiene → C1=C[C@H]2C[C@@H]1C=C2CC1=CCC1 (barrier 22.6 ± 0.5 kcal/mol, reaction energy -32.7 ± 0.5 kcal/mol)
- phosphine → C#CC[C@H]1CC[C@@H]1P (barrier 45.7 ± 0.6 kcal/mol, reaction energy -27.9 ± 0.6 kcal/mol)
- methylenetrimethylphosphorane → CP1(C)(C)CC=C1CC1=CCC1 (barrier 25.3 ± 0.8 kcal/mol, reaction energy -26.3 ± 0.8 kcal/mol)